Computed reactions and their energies (gas phase, electronic energies; reactants and products apart; from a machine-learned potential, ±0.02 eV)

From N[Si@H]1C2=C(C2)C[C@H]1F
1. N[Si]1(F)CCC2=C1C2; ΔE = -2.65 eV
2. F.N[SiH]1C=CC2=C1C2; ΔE = 0.41 eV
3. F[C@@H]1C[C@H]2C[C@@]23N[Si@H]13; ΔE = 1.00 eV
From C=C1CC1(O)Br.O=C1NC1CF
1. O[C@]1(Br)C[C@@H]1COC1=N[C@H]1CF; ΔE = -0.92 eV
2. O=C1[C@H](CF)N1C[C@H]1C[C@]1(O)Br; ΔE = -1.64 eV